Easiest reactions found, calculated (gas phase, no zero-point energy; reactants and products apart; from a machine-learned potential, ±0.7 kcal/mol)

product, barrier, reaction energy (kcal/mol)

**CC1=C(CCl)S1.OCC1=CC1S**
CC(=S)[C@]1(CCl)[C@H]2[C@H](S)[C@]21CO	16.7	-55.9
C[C@H]1S[C@]1(CCl)[C@@H]1/C(=C\O)[C@H]1S	18.6	-72.2
**C=CP1CCSC1(N)CC**
C=CP(CCS)C(=N)CC	47.9	+15.3
C/C=P/CCSC(=N)CC	51.3	+9.3
CCC1(N)P23=S1(=CC2)C3C	55.0	+39.4
C=CPCCSC(=N)CC	63.7	+13.5
C=CP1CC[NH2+]C1([S-])CC	67.5	+23.8
CC[C@]12N[C@@H](C)P1CCS2	70.2	+1.0
C=CP1CCS/C1=C\C.N	74.4	+9.0
C=CP(C=C)C(N)(S)CC	77.9	+18.1
C=CP1CCSC1=N.CC	105.5	+12.3